Loss of acetaldehyde, calculated (gas phase, no zero-point energy; closed-shell steps only; from a machine-learned potential)

(barrier; kcal/mol)
- CCOC(=S)C(C)(O)CN → CC(O)(C=S)CN.CC=O: 71.5 ± 0.7
- CC#C[C@@H](SN)[C@@H](C)O → CC=C=CSN.CC=O: 50.8 ± 0.6
- C#C/C(C)=C/C(C)O → C#CC(=C)C.CC=O: 85.0 ± 0.3
- CC(=O)ON(P)CCN → CC=O.NCC[N+]([O-])=P: 52.4 ± 0.6
- C[C@@H](O)[C@@H]1OC[C@@H]1F → CC=O.FC1COC1: 90.4 ± 0.6
- CC(O)CC(=O)S → C=C(O)S.CC=O: 43.3 ± 0.5
- CC[C@@H](CCl)O[C@@H](C)OC#N → CC=O.CCC(CCl)N=C=O: 56.6 ± 0.8
- C=C(/C=C/N(C)C)OCC → C=C=CCN(C)C.CC=O: 67.7 ± 0.7
- C[C@@H](O)[C@H](P)C#CN → CC=O.NC#CCP: 84.8 ± 0.6
- C/C=N/[C@@](C)(F)[C@@H](C)O → CC/N=C(/C)F.CC=O: 54.6 ± 0.6